Computed reactions, easiest found (gas phase, no zero-point energy; reactants and products apart; closed-shell steps only; machine-learned potential)

{"reactant": "CC(=S)CN(C)S", "reactions_kcal_mol": [{"product": "C=C(C)S.C=NS", "barrier": 48, "reaction_energy": 17, "error": 1}, {"product": "CC(=S)/C=[N+](\\C)[S-].[H][H]", "barrier": 54, "reaction_energy": 30, "error": 1, "type": "loss of hydrogen"}]}

* * *

{"reactant": "C1=CC2CCC(=N1)O2", "reactions_kcal_mol": [{"product": "O=C1CCC=CC=N1", "barrier": 27, "reaction_energy": -39, "error": 1, "type": "ring opening"}, {"product": "C1=COC2(CC2)N=C1", "barrier": 29, "reaction_energy": -11, "error": 1, "type": "[1,5] shift of a group"}, {"product": "C=C1N=C[C@H]2C[C@H]2O1", "barrier": 46, "reaction_energy": -9, "error": 2, "type": "[1,5] shift of a group"}, {"product": "[C]1CC[C@H]2O[C@H]2C=N1", "barrier": 49, "reaction_energy": 34, "error": 1, "type": "[1,4] shift of a group"}, {"product": "C1=N[C@]23C[C@H]2[C@H](C1)O3", "barrier": 74, "reaction_energy": 28, "error": 1}, {"product": "C1=N[C@H]2O[C@@H]3C[C@H]2[C@H]13", "barrier": 81, "reaction_energy": -10, "error": 2}]}

* * *

{"reactant": "CCC[C@H]1C[C@@H](O)[C@H](C)O1", "reactions_kcal_mol": [{"product": "CC/C=C/C[C@@H](O)[C@H](C)O", "barrier": 69, "reaction_energy": 9, "error": 1}, {"product": "CCC/C=C\\[C@@H](O)[C@H](C)O", "barrier": 84, "reaction_energy": 10, "error": 1}, {"product": "CCCCCC(O)C(C)=O", "barrier": 86, "reaction_energy": -5, "error": 2}, {"product": "CCC[C@@H](C)O[C@@H](C)C=O", "barrier": 88, "reaction_energy": 9, "error": 1}]}

* * *

{"reactant": "CC1=C2CN2OCO1", "reactions_kcal_mol": [{"product": "C=O.CC(=O)C1=NC1", "barrier": 12, "reaction_energy": -25, "error": 1, "type": "retro-[4+2] cycloaddition"}]}

* * *

{"reactant": "O/C=N/C(S)Cl.O=C(F)C1BC1", "reactions_kcal_mol": [{"product": "O=CN([C@H](S)Cl)[C@](O)(F)[C@H]1BC1", "barrier": 8, "reaction_energy": -10, "error": 1, "type": "addition"}]}

* * *

{"reactant": "B1OCC2SCCN12", "reactions_kcal_mol": [{"product": "C1=[N+]2CCS[BH-]2OC1", "barrier": 37, "reaction_energy": 20, "error": 1}, {"product": "BOCC1N=CCS1", "barrier": 64, "reaction_energy": 40, "error": 1}, {"product": "[S-]CC[N+]1=CCOB1", "barrier": 66, "reaction_energy": 61, "error": 2, "type": "ring opening"}, {"product": "[BH2-]1OCC2=[N+]1CCS2", "barrier": 70, "reaction_energy": 31, "error": 1, "type": "hydrogen shift"}, {"product": "CC1=[N+](B[O-])CCS1", "barrier": 88, "reaction_energy": 15, "error": 1}, {"product": "B1OCC2S[CH-]C[NH+]12", "barrier": 90, "reaction_energy": 80, "error": 1, "type": "hydrogen shift"}]}